Reactions found by calculation (gas phase, electronic energies; reactants and products apart; closed-shell steps only; machine-learned potential)

O=C(O)[C@H]1CB[C@H:2]([NH2:1])[O:3]1>>O=C(O)C(CB[CH:2]=[NH:1])[OH:3]
broken N1–H4, C2–O3; formed O3–H4
barrier 48.7 ± 0.6 kcal/mol; ΔE = +5.5 ± 0.6 kcal/mol

N[C@H]1BC[C@H:1]([C:2](=O)[OH:3])O1>>NC1BC[CH2:1]O1.O=[C:2]=[O:3]
broken C1–C2, O3–H4; formed C1–H4
barrier 78.1 ± 0.6 kcal/mol; ΔE = -4.4 ± 0.6 kcal/mol

CC1(C=N)C[NH:1][CH2:2][C:3]2=C1C2>>CC(C=N)(C[N:1]=[CH2:2])C1=[CH:3]C1
broken N1–H4, C2–C3; formed C3–H4
barrier 74.4 ± 0.7 kcal/mol; ΔE = +7.3 ± 0.7 kcal/mol

N=C/[CH:1]=C(/SCO)[O:2][CH:3]=[NH:4]>>N=C[CH2:1]C(SCO)=[O:2].[CH:3]#[N:4]
broken O2–C3, N4–H5; formed C1–H5
barrier 34.2 ± 0.7 kcal/mol; ΔE = -6.7 ± 0.7 kcal/mol

N=CO/C(=[CH:1]\C=N)[S:2][CH2:3][OH:4]>>N=COC([CH2:1]C=N)=[S:2].[CH2:3]=[O:4]
broken S2–C3, O4–H5; formed C1–H5
barrier 38.6 ± 0.7 kcal/mol; ΔE = +20.5 ± 0.7 kcal/mol

N=[CH:3][O:2]/C(=C\C=[NH:1])SCO>>N=[CH:3][NH:1]/C=C\C(SCO)=[O:2]
broken O2–C3; formed N1–C3
barrier 42.3 ± 0.8 kcal/mol; ΔE = -28.0 ± 0.7 kcal/mol

N=C/C=C(\OC=N)[S:1][CH2:2][OH:3]>>N=C/C=C(\OC=N)[SH:1].[CH2:2]=[O:3]
broken S1–C2, O3–H4; formed S1–H4
barrier 58.5 ± 0.7 kcal/mol; ΔE = +24.5 ± 0.7 kcal/mol

CCCCC(=[S:1])[S:2][CH2:3][CH3:4]>>CCCCC([SH:1])=[S:2].[CH2:3]=[CH2:4]
broken S2–C3, C4–H5; formed S1–H5
barrier 52.1 ± 0.6 kcal/mol; ΔE = +29.4 ± 0.6 kcal/mol

CCC[CH2:1]C(SCC)=[S:2]>>CCC/[CH:1]=C(/SCC)[SH:2]
broken C1–H3; formed S2–H3
barrier 62.2 ± 0.6 kcal/mol; ΔE = +10.4 ± 0.6 kcal/mol

CCC[CH2:1][C:2](=S)[S:3]CC>>CCC[CH:1]=[C:2]=S.CC[SH:3]
broken C1–H4, C2–S3; formed S3–H4
barrier 69.5 ± 0.6 kcal/mol; ΔE = +36.0 ± 0.6 kcal/mol

CCS[C:2](CCC[CH3:1])=[S:3]>>CCS[C:2]1([SH:3])CCC[CH2:1]1
broken C1–H4; formed C1–C2, S3–H4
barrier 72.8 ± 0.7 kcal/mol; ΔE = -1.5 ± 0.6 kcal/mol

CCS[C:3]([CH2:2][CH2:1]CC)=[S:4]>>CCS[C:3]1([CH2:1]CC)[CH2:2][S:4]1
broken C1–C2; formed C1–C3, C2–S4
barrier 81.0 ± 2.1 kcal/mol; ΔE = +9.6 ± 0.6 kcal/mol

CCCC[C:1](=S)[S:2][CH2:3]C>>CCCC[CH:1]=S.C[CH:3]=[S:2]
broken C1–S2, C3–H4; formed C1–H4
barrier 110.5 ± 0.6 kcal/mol; ΔE = +34.4 ± 0.6 kcal/mol

C[S+]([CH2-:3])[CH3:4].c1coc([CH:1]=[NH:2])c1>>C[S+]([CH2:3][CH:1](c1ccco1)[NH2:2])[CH2-:4]
broken C4–H5; formed C1–C3, N2–H5
barrier 18.9 ± 0.8 kcal/mol; ΔE = -16.7 ± 0.8 kcal/mol

C(c1ccco1)=[NH:1].C[S+:3](C)[CH2-:2]>>C[S:3](C)(#[N+:1][CH-]c1ccco1)[CH3:2]
broken N1–H4; formed N1–S3, H4–C2
barrier 18.9 ± 0.8 kcal/mol; ΔE = +5.2 ± 0.8 kcal/mol

C(c1ccco1)=[NH:1].C[S+:3](C)[CH2-:2]>>C(/c1ccco1)=[NH+:1]\[CH2-:2].C[S:3]C
broken C2–S3; formed N1–C2
barrier 31.6 ± 0.8 kcal/mol; ΔE = -20.2 ± 0.8 kcal/mol

N=C[c:1]1cc[cH:2]o1.[CH2-][S+](C)[CH3:3]>>[CH2-][S+](C)[CH2:3][C:1]1(C=N)C=C[CH2:2]O1
broken C3–H4; formed C1–C3, C2–H4
barrier 69.7 ± 0.8 kcal/mol; ΔE = +2.8 ± 0.8 kcal/mol

C=[C:1]=C(CS)[O:2][N:3]=C=[NH:4]>>C=[C:1](C(CS)=[O:2])[NH:4]C#[N:3]
broken O2–N3; formed C1–N4
barrier 12.7 ± 0.6 kcal/mol; ΔE = -78.0 ± 0.6 kcal/mol

N=C=NOC(C[SH:3])=[C:2]=[CH2:1]>>N=C=NOC1=[C:2]([CH3:1])[S:3]C1
broken S3–H4; formed C1–H4, C2–S3
barrier 64.2 ± 0.7 kcal/mol; ΔE = -19.0 ± 0.7 kcal/mol

CC1(C)C[N:3]([O:2][CH3:1])C1>>CC1(C)C[NH:3]C1.[CH2:1]=[O:2]
broken C1–H4, O2–N3; formed N3–H4
barrier 57.7 ± 2.1 kcal/mol; ΔE = -15.4 ± 0.6 kcal/mol

CC1(C)C[N:2]([O:1]C)[CH2:3]1>>CC1(C)C[N:2]=[CH:3]1.C[OH:1]
broken O1–N2, C3–H4; formed O1–H4
barrier 59.8 ± 0.6 kcal/mol; ΔE = -14.0 ± 0.6 kcal/mol

C/C=C/S[SiH3:3].CP1C(Cl)[S:2][CH2:1]1>>C/C=C/S[SiH2:3][S:2]C(Cl)P(C)[CH3:1]
broken C1–S2, Si3–H4; formed C1–H4, S2–Si3
barrier 71.2 ± 2.1 kcal/mol; ΔE = -41.5 ± 0.8 kcal/mol

CC(=[S:1])[C@@H:2]1[C@H](C)CCC=[C:3]1[NH2:4]>>C/C([SH:1])=[CH:2]/C(C)CCC=[C:3]=[NH:4]
broken C2–C3, N4–H5; formed S1–H5
barrier 66.8 ± 0.8 kcal/mol; ΔE = +31.2 ± 0.8 kcal/mol

CC(=S)[C@H]1C([NH2:1])=[CH:2]CC[C@H]1C>>CC(=S)[C@H]1C(=[NH:1])[CH2:2]CC[C@H]1C
broken N1–H3; formed C2–H3
barrier 67.6 ± 0.8 kcal/mol; ΔE = -1.4 ± 0.8 kcal/mol

COC(Br)C(=O)/C(C=[O:1])=N/[NH2:2]>>COC(Br)C(=O)/C(=C/[OH:1])N=[NH:2]
broken N2–H3; formed O1–H3
barrier 11.8 ± 0.8 kcal/mol; ΔE = +7.9 ± 0.8 kcal/mol

N/N=C(\C=O)C([CH:3](Br)[O:2][CH3:1])=[O:4]>>N/N=C(C=O)/C(=[CH:3]/Br)[OH:4].[CH2:1]=[O:2]
broken C1–H5, O2–C3; formed O4–H5
barrier 63.6 ± 0.9 kcal/mol; ΔE = +19.4 ± 0.8 kcal/mol

COC(Br)C(/C(C=O)=N/[NH2:2])=[O:1]>>COC(Br)/C(=C(/C=O)N=[NH:2])[OH:1]
broken N2–H3; formed O1–H3
barrier 86.8 ± 2.1 kcal/mol; ΔE = +13.8 ± 0.8 kcal/mol

CCCC1=[N:3][NH:4]1.C[C:1](C(O)F)=[O:2]>>CCCC1=[N:4][N:3]1[C@:1](C)([C@H](O)F)[OH:2]
broken N4–H5; formed C1–N3, O2–H5
barrier 13.3 ± 0.8 kcal/mol; ΔE = -18.7 ± 0.8 kcal/mol

C[N:3](C)[O:4][CH:5]=S.[O-]C1=[CH:1][NH+]=[CH:2]1>>C[N:3](C)[CH:1]1N[CH2:2]C1=O.S=[C:5]=[O:4]
broken N3–O4, C5–H6; formed C1–N3, C2–H6
barrier 7.3 ± 2.2 kcal/mol; ΔE = -120.8 ± 2.2 kcal/mol

CN(C)O[CH:3]=S.[O-]C1=[CH:1][NH+:2]=C1>>CN(C)O[CH:3]=S.O=C1C=[N:2][CH2:1]1
broken N2–H4, C3–H5; formed C1–H5, H4–C3
barrier 37.7 ± 2.1 kcal/mol; ΔE = -48.7 ± 2.2 kcal/mol